Loss of formaldehyde, calculated (gas phase, electronic energies; products apart, ions in contact; closed-shell steps only)

barrier, reaction energy in kJ/mol
CCC(=C=C(C=O)OC)C=O | C=O.CCC#CC(=C=O)OC | 323 ± 2 | 195 ± 2
COCCC=O | C=COC.C=O | 297 ± 1 | 113 ± 1
COC/C=C/c1ccc(Cl)cc1 | C=CCc1ccc(Cl)cc1.C=O | 209 ± 4 | 50 ± 4
CC=C=C(CO)C(C)O | C=O.CC=C=CC(C)O | 367 ± 2 | 88 ± 2
CC(CN)C(=O)CSCO | C=O.CC(CN)C(=O)CS | 253 ± 3 | 108 ± 3
C=C1[C@H](OC)CN[Si@H]1CC | C=O.CC[SiH]1NCC=C1C | 182 ± 3 | 18 ± 3
COC[O+](COC)COC(C)=O | C=O.COCOC[O+](C)C(C)=O | 270 ± 2 | 58 ± 2
COC(=O)Cc1ccc(OC)cc1 | C=O.COc1ccc(C[C]O)cc1 | 449 ± 2 | 364 ± 2
COC(=O)CCN | C=O.NCCC=O | 340 ± 2 | 151 ± 2
CC(=O)C/C=C\CC=O | C=C/C=C/C(C)=O.C=O | 261 ± 2 | 103 ± 2
CC/N=C(\C)N(N)CO | C=O.CCN/C(C)=N/N | 107 ± 3 | 79 ± 3
CCC(=C=C(C=O)OC)C=O | C=O.CCC(C#CC=O)C=O | 242 ± 2 | 87 ± 2
O=C(CCO)CC(F)F | C=O.CC(=O)CC(F)F | 405 ± 3 | 84 ± 3
COC(=O)CCC(=O)O | C=O.O=C(O)CC[C]O | 458 ± 2 | 374 ± 2
COC[O+](C)O | C=O.C[O+](C)O | 223 ± 1 | 31 ± 1
O=CCCF | C=CF.C=O | 338 ± 1 | 129 ± 1
OCC/C=C/F | C/C=C/F.C=O | 393 ± 2 | 79 ± 2
C/C(P)=C(/C)CCO | C=O.CC(C)=C(C)P | 383 ± 2 | 78 ± 2
COCNCSC | C=O.CNCSC | 291 ± 2 | 52 ± 2
O=C(O)CC/C=C/CCO | C=CCCCC(=O)O.C=O | 199 ± 2 | 89 ± 2
COC/C=C\C(N)=O | C=CCC(N)=O.C=O | 215 ± 3 | 42 ± 2
OCN/C=C\F | C=O.N/C=C\F | 197 ± 2 | 72 ± 2
COCC(=O)CF | C=C(O)CF.C=O | 250 ± 2 | 66 ± 2
O=C(CCO)CC(F)(F)F | C=O.CC(=O)CC(F)(F)F | 395 ± 3 | 83 ± 3
COC(=C=C(O)Cl)CN | C=O.NCC#CC(O)Cl | 227 ± 3 | 68 ± 3